Loss of hydrogen fluoride, calculated barrier and reaction energy (gas phase, no zero-point energy; products apart; closed-shell steps only; from a machine-learned potential, ±0.6 kcal/mol)

barrier, reaction energy in kcal/mol
CC(F)(S)O/C=C/CCN>>CC(=S)O/C=C/CCN.F  37  4
CC/N=C(/[SiH2]N)C(C)F>>C/C=C(/N=C/C)[SiH2]N.F  66  8
FC1(CCBr)CCC=NC1>>BrC/C=C1/CCC=NC1.F  65  17
CC1=NC(F)(C(C)C)C1>>CC1=NC(=C(C)C)C1.F  63  16
N/C=C\C(F)(F)F>>F.N=CC=C(F)F  41  28
C/C=C/C(C)(C)C(C)(C)F>>C=C(C)C(C)(C)/C=C/C.F  56  17
C[C@@H]1C[C@@](C)(F)[SiH2]N1>>C=C1CC(C)N[SiH2]1.F  60  13
CN[C@@H]1[C@](C)(F)[C@]1(C)O>>CN/C=C(/C)C(C)=O.F  32  -23
CSN1CCCC1(N)F>>CSN1CCC=C1N.F  23  20
C[C@@H](F)[C@H](N)[SiH](O)O>>C=CC(N)[SiH](O)O.F  54  18
C=C=C(C)[C@@H](C)[C@@](C)(F)CC>>C=C=C(C)C(C)C(=C)CC.F  60  17
CC/C=C(/F)NCC>>CCC=C=NCC.F  54  18
C=C1[C@@H](C)[C@@](C)(F)[C@@]1(C)N=O>>C=C1[C@H](C)C(=C)[C@]1(C)N=O.F  62  18
CC/N=C/C(C)F>>C/C=C/N=C/C.F  83  9
CC/N=C/C(C)F>>C=C/C=N/CC.F  61  14